Computed reactions, easiest found (electronic energies, gas phase; reactants and products apart; ±0.7 kcal/mol)

reaction, barrier, reaction energy (kcal/mol)
CC(=N)C(C)(C)C.O=CO>>CC(C)(C)C(C)(N)OC=O  4.4  -13.6
CC(=N)C(C)(C)C.O=CO>>C/C(=N/C(O)O)C(C)(C)C  38.2  +4.8
CC(=N)C(C)(C)C.O=CO>>C/C(=N/C=O)C(C)(C)C.O  45.6  +7.5
CC(=N)C(C)(C)C.O=CO>>CC(=N)OC=O.CC(C)C  73.4  +5.0
CC(=N)C(C)(C)C.O=CO>>CC(=N)C(C)(C)CC(O)O  81.6  +0.4
CSCC=N.O=CO>>CSCC(N)OC=O  7.5  -14.5
CSCC=N.O=CO>>CSC/C=N/C(O)O  40.7  +0.3
CSCC=N.O=CO>>CSC/C=N/C=O.O  47.5  +6.1
CSCC=N.O=CO>>CSCC(=N)C=O.O  78.9  +6.2
N=CCCC(=O)O.O=CO>>NC(CCC(=O)O)OC=O  10.8  -14.5
N=CCCC(=O)O.O=CO>>N=CCCC(O)(O)OC=O  18.7  +4.4
N=CCCC(=O)O.O=CO>>O=C(O)C/C=C/NC(O)O  34.7  +3.2
N=CCCC(=O)O.O=CO>>N=CC/C=C(\O)OC(O)O  46.7  +24.8
CC=N.O=CO>>CC(N)OC=O  7.5  -16.4
CC=N.O=CO>>C=CNC(O)O  33.8  +1.6
CC=N.O=CO>>C/C=N\C=O.O  44.3  +7.0